[R]COS(C)(=O)=O ([1,3] hydrogen shift): calculated barriers against R (gas phase, no zero-point energy; closed-shell steps only; lowest routes found)

R = ethyl: CCCOS(C)(=O)=O → C=S(=O)(O)OCCC

barrier, reaction energy (kcal/mol)
- H  68.3 ± 0.4  +48.6 ± 0.4
- methylthio  70.1 ± 0.6  +49.0 ± 0.6
- isopropyl  68.0 ± 0.6  +48.5 ± 0.6
- methoxymethyl  70.0 ± 0.6  +45.2 ± 0.6
- methyl  68.1 ± 0.5  +48.6 ± 0.5
- cyanomethyl  69.1 ± 0.6  +48.6 ± 0.6
- phenyl  68.2 ± 0.8  +48.5 ± 0.8
- chloromethyl  68.8 ± 0.6  +48.5 ± 0.6
- methoxy  68.4 ± 0.6  +48.3 ± 0.6
- 4-methoxyphenyl  68.1 ± 1.0  +48.6 ± 1.0
- silyl  68.4 ± 0.5  +48.5 ± 0.5
- 2-oxopropyl  69.3 ± 0.7  +50.6 ± 0.7
- carboxymethyl  70.2 ± 0.7  +48.9 ± 0.7
- ethyl  68.0 ± 0.6  +48.5 ± 0.6
- methoxycarbonyl  71.4 ± 0.7  +44.4 ± 0.7
- phenoxy  71.2 ± 0.9  +48.3 ± 0.9
- formyl  70.4 ± 0.6  +49.4 ± 0.6
- acetamido  70.5 ± 0.7  +45.4 ± 0.7
- methylsulfonyl  76.2 ± 0.7  +42.9 ± 0.7
- dihydroxyboryl  72.6 ± 0.6  +52.5 ± 0.6
- fluoromethyl  68.5 ± 0.6  +48.4 ± 0.6
- propynyl  69.7 ± 0.7  +49.7 ± 0.6
- trimethylsilyl  68.0 ± 0.7  +48.6 ± 0.7
- acetoxy  68.6 ± 0.7  +46.8 ± 0.7
- mercapto  70.0 ± 0.5  +48.0 ± 0.5